Calculated reaction energies (gas phase, no zero-point energy; relative to the pair in contact; products in contact; machine-learned potential, ±0.7 kcal/mol)

{
 "reactant": "CC(=O)[O-].O=C1C=CC(=O)C(C2CO2)=C1",
 "reactions_kcal_mol": [
  {
   "product": "CC(=O)O[C@@]1([C@@H]2CO2)C=C([O-])C=CC1=O",
   "reaction_energy": 11.9,
   "type": "addition"
  },
  {
   "product": "CC(=O)OCC([O-])C1=CC(=O)C=CC1=O",
   "reaction_energy": 0.9
  }
 ]
}

{
 "reactant": "CC#CC1=CC(=O)C=CC1=O.[BH4-]",
 "reactions_kcal_mol": [
  {
   "product": "B.CC#CC1=CC(=O)CC=C1[O-]",
   "reaction_energy": 4.2,
   "type": "hydrogen transfer between molecules"
  },
  {
   "product": "[BH3-][OH+]c1ccc([O-])c(C#CC)c1",
   "reaction_energy": -29.3,
   "type": "addition"
  }
 ]
}